Isomers by computed energy, kcal/mol (gas phase, electronic energies; best shapes found; ±0.8 kcal/mol)

CC(/C=C/C#N)C(C=O)C=O < C/C=C\C(C#N)O/C=C/C=O < C/C=C\C=C=NC(C=O)C=O < C=C[C@H]1C(=N)[C@@H]1O/C=C/C=O
0.0, 17.0, 28.6, 52.9